Lowest calculated barriers found (gas phase, electronic energies; reactants and products apart; closed-shell steps only; from a machine-learned potential)

Start: CC/C=C(/C)C1CO1

| product | reaction energy (eV) | barrier (eV) | kind |
|---|---|---|---|
| CCC/C(C)=C\C=O | -1.15 ± 0.01 | 2.30 ± 0.09 |  |
| CC/C=C(/C)C(C)=O | -1.29 ± 0.01 | 2.73 ± 0.09 |  |


Start: OC1CNNC12CC2

| product | reaction energy (eV) | barrier (eV) | kind |
|---|---|---|---|
| N=C1CCNCC1O | -1.73 ± 0.02 | 3.10 ± 0.02 |  |
| C1=CC2(CC2)NN1.O | +0.49 ± 0.02 | 3.19 ± 0.02 | loss of water |
| O[C@]12CC[C@H]1CNN2 | -0.47 ± 0.03 | 3.34 ± 0.03 |  |
| CCC1=C(O)CNN1 | -0.41 ± 0.02 | 3.53 ± 0.02 |  |
| CCC1=NNCC1O | -1.03 ± 0.03 | 3.68 ± 0.03 |  |
| OCCC1=CCNN1 | -0.30 ± 0.02 | 3.92 ± 0.09 |  |
| OCCNN=C1CC1 | +0.85 ± 0.03 | 5.05 ± 0.02 |  |


Start: COC(=O)/C=C/N.CP(C)C

| product | reaction energy (eV) | barrier (eV) | kind |
|---|---|---|---|
| CO.CP(C)CC(=O)/C=C/N | +0.54 ± 0.03 | 3.53 ± 0.03 |  |


Start: C=P.CC#C/C=C/C(=O)OC

| product | reaction energy (eV) | barrier (eV) | kind |
|---|---|---|---|
| COC(=O)C1C=C=C(C)PC1 | -1.05 ± 0.03 | 0.49 ± 0.03 | [4+2] cycloaddition |
| COC(=O)C1C=C=C(C)CP1 | -1.07 ± 0.03 | 0.58 ± 0.03 | [4+2] cycloaddition |
| C=C=C(/C=C/C(=O)OC)PC | -1.26 ± 0.03 | 0.73 ± 0.03 | addition |
| C=C=C(/C=C/C(=O)OC)CP | -1.04 ± 0.03 | 0.95 ± 0.03 | addition |